Isomers by computed energy, kcal/mol (gas phase, no zero-point energy; best shapes found; from a machine-learned potential)

isomer,energy
N=C/C(C(=O)S)=[N+](/[O-])Br,0.0
N/C=C(\C([O-])=S)[N+](=O)Br,6.3 ± 0.6
N=CC(C([O-])=S)[N+](=O)Br,36.4 ± 2.1

isomer,energy
N=C1C=NC(=O)C1O,0.0
N#C/C=N\C(O)=C\O,11.8 ± 0.6
N=C/C=N\C(=O)C=O,14.8 ± 0.6
NC1=C=NC(=O)C1O,50.1 ± 0.6

isomer,energy
CC(S)(C=O)OC(=N)S,0.0
C[C@](S)(C=O)O[C@@H]1NS1,28.5 ± 0.6
C[C@]1(C=O)O[C@@H]([S-])[NH2+]S1,29.5 ± 0.6
C[C@]1(O[C@@H]2NS2)S[C@@H]1O,31.7 ± 0.6

isomer,energy
FC1(S)SCCN1Br,0.0
FC(=S)N(Br)CCS,2.5 ± 0.6
FC(=S)SCCNBr,6.7 ± 0.6
FC1([S-])SCC[NH+]1Br,21.5 ± 0.6

isomer,energy
CC1(F)CNC1=N,0.0
CC1(N)CN=C1F,6.9 ± 0.5
C=C1CNC1(N)F,10.6 ± 0.5
CC1(CN)N=C1F,27.3 ± 0.5
C[C@]12CN[C@@]1(F)N2,28.2 ± 0.5
CC1=[NH+][C-](F)NC1,35.2 ± 0.5

isomer,energy
C=C(F)C(C)C(C)=O,0.0
C/C=C(/F)CC(C)=O,0.1 ± 0.6
C=C(F)/C(C)=C(/C)O,5.9 ± 0.6
CC(=O)[C@]1(C)C[C@H]1F,7.3 ± 0.6
C=C(O)C(C)C(=C)F,11.8 ± 0.6